Computed reactions, easiest found (gas phase, no zero-point energy; products apart; closed-shell steps only)

reaction, barrier, reaction energy (kcal/mol)
N#CCC1=CCC[C@H]1[C@H]1CO1>>N#CCC1=CCCC1CC=O  61.2 ± 2.1  -20.6 ± 0.8
CC=C=C(NCC)C(Br)SC>>C/C=C/C(=C/Br)NCC.C=S  35.6 ± 0.8  12.4 ± 0.8
CC=C=C(NCC)C(Br)SC>>C/C=[C-]\C([NH2+]CC)=C(/Br)SC  62.6 ± 0.8  46.1 ± 0.8
CC=C=C(NCC)C(Br)SC>>C.C=NC(=C=CC)C(Br)SC  88.7 ± 2.2  20.2 ± 0.8
CC(CS)C(N)=S>>CC(CS)C(=N)S  40.1 ± 0.5  12.8 ± 0.5
CC(CS)C(N)=S>>C[C@H]1CS[C@]1(N)S  42.8 ± 0.5  14.3 ± 0.5
CC(CS)C(N)=S>>C[C@H]1CS[C@]1([NH3+])[S-]  46.1 ± 0.5  35.1 ± 0.5
CC(CS)C(N)=S>>C/C=C(\N)S.C=S  46.6 ± 0.5  44.4 ± 0.5
CC(CS)C(N)=S>>C=C(C)C(N)=S.S  73.8 ± 0.5  19.1 ± 0.5
CC(CS)C(N)=S>>CCCS.N=C=S  91.2 ± 0.5  17.8 ± 0.5